Calculated reactions, lowest barriers found (gas phase, electronic energies; products apart; closed-shell steps only; machine-learned potential)

Start: C=CCC(F)=S
* FC1C=CCS1, activation energy 54 ± 1 kcal/mol   ΔE -13 ± 1 kcal/mol
* F[C@]12C[C@H]1CS2, activation energy 55 ± 2 kcal/mol   ΔE 18 ± 1 kcal/mol
* C=C/C=C(\F)S, activation energy 59 ± 1 kcal/mol   ΔE 6 ± 1 kcal/mol
* C=CC=C=S.F, activation energy 62 ± 1 kcal/mol   ΔE 17 ± 1 kcal/mol
* C#C.C=C(F)S, activation energy 69 ± 1 kcal/mol   ΔE 49 ± 1 kcal/mol
* FCC1CC1=S, activation energy 76 ± 1 kcal/mol   ΔE 22 ± 1 kcal/mol

* * *

Start: CC(=S)c1ccc(Cl)cc1
* CC1=C2C=CC(Cl)=CC2S1, activation energy 43 ± 1 kcal/mol   ΔE 36 ± 1 kcal/mol
* C=C=S.Clc1ccccc1, activation energy 84 ± 1 kcal/mol   ΔE 32 ± 1 kcal/mol

* * *

Start: CC(C)(C)CC(=S)Br
* Br.CC(C)(C)C=C=S, activation energy 39 ± 1 kcal/mol   ΔE 22 ± 1 kcal/mol
* C=C(C)C.C=C(S)Br, activation energy 49 ± 1 kcal/mol   ΔE 30 ± 1 kcal/mol
* CC(C)(C)/C=C(\S)Br, activation energy 64 ± 1 kcal/mol   ΔE 8 ± 1 kcal/mol
* CC(C)(C)/C=C(/S)Br, activation energy 64 ± 1 kcal/mol   ΔE 9 ± 1 kcal/mol
* Br.CC1(C)CC(=S)C1, activation energy 69 ± 1 kcal/mol   ΔE 21 ± 1 kcal/mol
* CC(C)(C)C(=S)CBr, activation energy 74 ± 1 kcal/mol   ΔE 2 ± 1 kcal/mol

* * *

Start: CC(=O)OC(=S)CCc1ccccc1
* C=C=O.O=C(S)CCc1ccccc1, activation energy 40 ± 1 kcal/mol   ΔE 23 ± 1 kcal/mol

* * *

Start: NCC(=S)S
* N[C@H]1S[C@H]1S, activation energy 48 ± 1 kcal/mol   ΔE 4 ± 1 kcal/mol
* NC=C(S)S, activation energy 54 ± 1 kcal/mol   ΔE 2 ± 1 kcal/mol
* SC1(S)CN1, activation energy 55 ± 1 kcal/mol   ΔE 21 ± 1 kcal/mol
* S=C=S.[CH2-][NH3+], activation energy 61 ± 1 kcal/mol   ΔE 63 ± 1 kcal/mol
* NC1(S)CS1, activation energy 66 ± 1 kcal/mol   ΔE 5 ± 1 kcal/mol
* CN.S=C=S, activation energy 72 ± 2 kcal/mol   ΔE -2 ± 1 kcal/mol
* NC=C=S.S, activation energy 74 ± 1 kcal/mol   ΔE 33 ± 1 kcal/mol

* * *

Start: CC(C)C(=S)COC(F)(F)F
* CC(C)/C(S)=C\OC(F)(F)F, activation energy 55 ± 1 kcal/mol   ΔE 3 ± 1 kcal/mol
* CC(C)=C(S)COC(F)(F)F, activation energy 60 ± 1 kcal/mol   ΔE 0 ± 1 kcal/mol
* C=CC.FC(F)(F)OCC=S, activation energy 66 ± 1 kcal/mol   ΔE 30 ± 1 kcal/mol

* * *

Start: COc1ccc(C(C)=S)cc1
* C=C1S[C@H]2C=C(OC)C=C[C@@H]12, activation energy 82 ± 1 kcal/mol   ΔE 36 ± 1 kcal/mol
* C=O.CC(=S)c1ccccc1, activation energy 105 ± 1 kcal/mol   ΔE 14 ± 1 kcal/mol
* COC1=C=C/C(=C(/C)S)C=C1, activation energy 113 ± 1 kcal/mol   ΔE 66 ± 1 kcal/mol

* * *

Start: C#CC(C)=S
* C#CC(=C)S, activation energy 60 ± 1 kcal/mol   ΔE 4 ± 1 kcal/mol
* C=C1C=CS1, activation energy 81 ± 1 kcal/mol   ΔE -8 ± 1 kcal/mol
* C=C1SC1=C, activation energy 82 ± 2 kcal/mol   ΔE 2 ± 1 kcal/mol

* * *

Start: FCCC=S
* C=CC=S.F, activation energy 58 ± 1 kcal/mol   ΔE 8 ± 1 kcal/mol
* FC/C=C/S, activation energy 60 ± 1 kcal/mol   ΔE 1 ± 1 kcal/mol
* FC1CCS1, activation energy 66 ± 1 kcal/mol   ΔE -3 ± 1 kcal/mol
* C=C.FC=S, activation energy 67 ± 1 kcal/mol   ΔE 22 ± 1 kcal/mol
* FCC1CS1, activation energy 67 ± 2 kcal/mol   ΔE -3 ± 1 kcal/mol
* FSC1CC1, activation energy 77 ± 1 kcal/mol   ΔE 17 ± 1 kcal/mol

* * *

Start: CC(=S)c1ccc(C)cc1
* C=C(S)c1ccc(C)cc1, activation energy 57 ± 1 kcal/mol   ΔE 6 ± 1 kcal/mol
* CC(=S)C1=C[C@H]2C[C@H]2C=C1, activation energy 81 ± 2 kcal/mol   ΔE 37 ± 1 kcal/mol
* C=C=S.Cc1ccccc1, activation energy 83 ± 1 kcal/mol   ΔE 33 ± 1 kcal/mol

* * *

Start: CS(=O)C(=S)CC#N
* C[S+](O)/C([S-])=C\C#N, activation energy 29 ± 1 kcal/mol   ΔE 0 ± 1 kcal/mol
* CSOS[C]CC#N, activation energy 40 ± 1 kcal/mol   ΔE 35 ± 1 kcal/mol
* C=S(=[OH+])=C([S-])CC#N, activation energy 53 ± 1 kcal/mol   ΔE 30 ± 1 kcal/mol
* CS(=O)/C(S)=C\C#N, activation energy 57 ± 1 kcal/mol   ΔE -4 ± 1 kcal/mol
* CS(=O)C(=S)C1C=N1, activation energy 71 ± 2 kcal/mol   ΔE 38 ± 1 kcal/mol
* C=S1=[O+]C(=N)CC=1[S-], activation energy 76 ± 1 kcal/mol   ΔE 20 ± 1 kcal/mol
* CSC1=[S+]N=C([O-])C1, activation energy 112 ± 2 kcal/mol   ΔE -10 ± 1 kcal/mol

* * *

Start: CCCC=S
* C=C.C=CS, activation energy 51 ± 1 kcal/mol   ΔE 28 ± 1 kcal/mol
* CC/C=C/S, activation energy 54 ± 1 kcal/mol   ΔE 1 ± 1 kcal/mol
* C=CCCS, activation energy 57 ± 1 kcal/mol   ΔE 2 ± 1 kcal/mol
* C=CC.C=S, activation energy 63 ± 2 kcal/mol   ΔE 29 ± 1 kcal/mol
* CCC1CS1, activation energy 69 ± 2 kcal/mol   ΔE -3 ± 1 kcal/mol
* SC1CCC1, activation energy 72 ± 1 kcal/mol   ΔE 5 ± 1 kcal/mol
* C=CSCC, activation energy 75 ± 2 kcal/mol   ΔE 2 ± 1 kcal/mol